Loss of hydrogen, calculated (gas phase, electronic energies; products apart; closed-shell steps only; machine-learned potential)

reaction energy in kJ/mol
[BH3-]C(C#[O+])CP(C)C>>BC(=C=O)CP(C)C.[H][H]  -2 ± 2
CC(C)=NC=N>>C=C(C)N=C=N.[H][H]  +131 ± 2
CO/C=C/O>>COC=C=O.[H][H]  +153 ± 1
CO/C=C/[SiH3]>>COC=C=[SiH2].[H][H]  +280 ± 1
ClC1=C(Br)CNC1>>ClC1=C(Br)CN=C1.[H][H]  +95 ± 2
C=COCCF>>C=CO/C=C\F.[H][H]  +166 ± 2